Addition, calculated reaction energy and barrier (gas phase, no zero-point energy; relative to separate molecules; closed-shell steps only; from a machine-learned potential)

reaction energy, barrier in kcal/mol
C=P.Fc1ccc(C2=CCC2)cc1 | CPC1CC=C1c1ccc(F)cc1 | -30.8 ± 0.9 | 16.4 ± 0.9
C=CO.NCC1=CCC1 | NCC1(CC=O)CCC1 | -35.1 ± 0.6 | 27.3 ± 0.6
C=COC.N#Cc1ccc(C2=CCC2)cc1 | COCCC1CC=C1c1ccc(C#N)cc1 | -21.7 ± 1.1 | 33.2 ± 1.1
BC.C1=C(c2ccco2)CC1 | BCC1C=COC1=C1CCC1 | -4.0 ± 0.8 | 43.3 ± 2.1
Cl.NC1=CCC1 | N[C@H]1CC[C@@H]1Cl | -19.3 ± 0.4 | 43.4 ± 0.4
FC(F)C1=CCC1.c1ccncc1 | FC(F)C1=CC[C@H]1[C@H]1C=CCN=C1 | 8.4 ± 0.9 | 76.0 ± 0.9